Easiest reactions found, calculated (electronic energies, gas phase; products apart; ±0.7 kcal/mol)

reaction, barrier, reaction energy (kcal/mol)
C/N=C/[C@@H]1[C@H]2C(C)=C2O[C@H]1C -> C/C=C/C=N/C.CC1=CC1=O | 23.4 | -12.5
C/N=C/[C@@H]1[C@H]2C(C)=C2O[C@H]1C -> C/C=C1C=C(/C=N/C)C(C)O\1 | 51.4 | -66.5
C=C(CC)N(CC)CC[SiH3] -> C=C[SiH3].CC/N=C(/C)CC | 51.9 | 14.7
C=C(CC)N(CC)CC[SiH3] -> C=C[SiH3].CC/N=C(\C)CC | 53.4 | 14.1
C=C(CC)N(CC)CC[SiH3] -> C=C.CC/C(C)=N\CC[SiH3] | 55.7 | 16.2
C=C(CC)N(CC)CC[SiH3] -> C=C(CC)NCC.C=C[SiH3] | 65.3 | 17.2
C=C(CC)N(CC)CC[SiH3] -> C=C.C=C(CC)NCC[SiH3] | 75.1 | 19.6